Reactions found by calculation (electronic energies, gas phase; reactants and products apart; closed-shell steps only)

O=C(C[SiH3])[C:4]1(N=[C:5]=O)[N:2]([NH2:1])[CH2:3]1 → O=C(C[SiH3])/[C:4](=N/[C:5](=O)[NH2:1])[N:2]=[CH2:3] (rearrangement): broken N1-N2, C3-C4; formed N1-C5; Ea = 2.00 ± 0.03 eV; reaction energy -1.57 ± 0.03 eV

N[N:1]1[CH2:2][C:3]1(N=[C:4]=O)C(=O)C[SiH3] → N/[N:1]=[CH:2]\[C:3](=N/[CH:4]=O)C(=O)C[SiH3] (rearrangement): broken N1-C3, C2-H5; formed C4-H5; Ea = 2.17 ± 0.09 eV; reaction energy -0.02 ± 0.03 eV

O=C(C[SiH3])C1(N=[C:2]=[O:3])CN1[NH2:1] → O=C(C[SiH3])C12CN1[NH:1][C:2]([OH:3])=N2 (rearrangement): broken N1-H4; formed N1-C2, O3-H4; Ea = 2.24 ± 0.03 eV; reaction energy -0.24 ± 0.03 eV

N[N:1]1[CH2:2][C:3]1(N=[C:4]=O)C(=O)C[SiH3] → N/[N:1]=[CH:2]/[C:3](=N\[CH:4]=O)C(=O)C[SiH3] (rearrangement): broken N1-C3, C2-H5; formed C4-H5; Ea = 2.54 ± 0.09 eV; reaction energy -0.11 ± 0.03 eV

O=C(C[SiH3])[C:3]1(N=[C:4]=O)C[N:2]1[NH2:1] → O=C(C[SiH3])/[C:3](C[N:2]=[NH:1])=N/[CH:4]=O (rearrangement): broken N1-H5, N2-C3; formed C4-H5; Ea = 2.64 ± 0.04 eV; reaction energy 0.15 ± 0.03 eV

---

CN=[C:1]=[C:2](C)/C(C)=C(/C)O[OH:3] → C/N=[C:1]1/[CH:2](C)C(C)=C(C)O[O:3]1 (rearrangement): broken O3-H4; formed C1-O3, C2-H4; Ea = 1.63 ± 0.03 eV; reaction energy -1.25 ± 0.03 eV

CC(/C(C)=C(/C)OO)=[C:2]=N[CH3:1] → C/C(OO)=C(C)/C(C)=[CH:2]\N=[CH2:1] ([1,3] hydrogen shift): broken C1-H3; formed C2-H3; Ea = 3.06 ± 0.03 eV; reaction energy -0.44 ± 0.03 eV

---

C[C@@H]1C[CH2:1][C@H:2]([F:3])CP1 → CC1C[CH:1]=[CH:2]CP1.[FH:3] (loss of hydrogen fluoride): broken C1-H4, C2-F3; formed F3-H4; Ea = 2.66 ± 0.02 eV; reaction energy 0.66 ± 0.02 eV

F[C@H]1CC[C@@H:2]([CH3:1])[PH:3]C1 → FC1CC[CH2:2][CH2:1][PH:3]C1 (rearrangement): broken C1-H4, C2-P3; formed C1-P3, C2-H4; Ea = 5.07 ± 0.09 eV; reaction energy 0.29 ± 0.02 eV

---

N#CCC[CH2:1][N:2]=[N+:3]=[N-] → N#CCC[CH:1]=[NH:2].N#[N:3] (loss of nitrogen): broken C1-H4, N2-N3; formed N2-H4; Ea = 1.83 ± 0.09 eV; reaction energy -2.26 ± 0.02 eV

N#CC[CH2:1][CH2:2][N:3]=[N+:4]=[N-] → N#CC[CH2:1][N:3]=[CH2:2].N#[N:4] (loss of nitrogen): broken C1-C2, N3-N4; formed C1-N3; Ea = 1.92 ± 0.09 eV; reaction energy -1.89 ± 0.02 eV

N#CC[CH2:1][CH2:2][N:3]=[N+]=[N-:4] → N#CC[CH:1]=[CH2:2].[N+](=[N-:3])=[NH:4] (fragmentation): broken C1-H5, C2-N3; formed N4-H5; Ea = 2.09 ± 0.02 eV; reaction energy 0.86 ± 0.02 eV

N#CCC[CH2:1]N=[N+]=[N-:2] → N#CCC/[CH:1]=N/N=[NH:2] ([1,4] hydrogen shift): broken C1-H3; formed N2-H3; Ea = 2.61 ± 0.02 eV; reaction energy 0.54 ± 0.02 eV

[N-]=[N+]=N[CH2:2][CH2:1][CH2:3]C#[N:4] → C(=[CH2:3])=[NH:4].[N-]=[N+]=N[CH:2]=[CH2:1] (fragmentation): broken C1-C3, C2-H5; formed N4-H5; Ea = 3.18 ± 0.03 eV; reaction energy 2.10 ± 0.02 eV

---

N=[N:2]C(O)=S.S=C1N=[C:1]=CO1 → N=[N+:2](C(O)=S)[c:1]1coc([S-])n1 (addition): formed C1-N2; Ea = -0.17 ± 0.09 eV; reaction energy -3.03 ± 0.09 eV

N=NC(O)=[S:2].S=C1N=[C:1]=CO1 → N=N/C(O)=[S+:2]\[c:1]1coc([S-])n1 (addition): formed C1-S2; Ea = -0.08 ± 0.09 eV; reaction energy -2.45 ± 0.09 eV

---

C=C(F)C[NH2:1].FP[CH:3]=[O:2] → C=C(F)C[NH:1][CH:3](PF)[OH:2] (addition): broken N1-H4; formed N1-C3, H4-O2; Ea = 1.02 ± 0.03 eV; reaction energy -0.60 ± 0.03 eV

FP[CH:4]=[O:3].N[CH2:2]C(F)=[CH2:1] → N/[CH:2]=C(\F)[CH2:1][CH:4](PF)[OH:3] (addition): broken C2-H5; formed C1-C4, H5-O3; Ea = 1.11 ± 0.03 eV; reaction energy -1.00 ± 0.03 eV

F[PH:4]C=[O:3].NC[C:2](F)=[CH2:1] → NC[CH:2](F)[CH2:1][O:3]/C=[P:4]/F (addition): broken P4-H5; formed C1-O3, C2-H5; Ea = 1.41 ± 0.03 eV; reaction energy -0.63 ± 0.03 eV

FP[CH:4]=[O:3].NC[C:2](F)=[CH2:1] → NC[C@:2]1(F)[CH2:1][C@@H:4](PF)[O:3]1 ([2+2] cycloaddition): formed C1-C4, C2-O3; Ea = 1.84 ± 0.03 eV; reaction energy -0.94 ± 0.03 eV

---

C[N:1](C(C(N)CO)=[O:4])[S:2][NH2:3] → C/[N:1]=C(/C(N)CO)[OH:4].[S:2]=[NH:3] (fragmentation): broken N1-S2, N3-H5; formed O4-H5; Ea = 2.15 ± 0.03 eV; reaction energy 1.94 ± 0.03 eV

CN(SN)[C:1](C(N)C[OH:3])=[O:2] → CN(SN)[C@@:1]1([OH:2])[C@H](N)C[O:3]1 (rearrangement): broken O3-H4; formed C1-O3, O2-H4; Ea = 2.17 ± 0.03 eV; reaction energy 0.85 ± 0.03 eV

C[N:1](C(=O)C(N)CO)[S:2][NH2:3] → C[NH:1]C(=O)C(N)CO.[S:2]=[NH:3] (fragmentation): broken N1-S2, N3-H4; formed N1-H4; Ea = 2.70 ± 0.03 eV; reaction energy 1.19 ± 0.09 eV

CN(SN)C(=[O:1])[CH:2](N)C[OH:3] → CN(SN)/C([OH:1])=[C:2](\N)C[OH:3] (rearrangement): broken C2-H4, O3-H5; formed O1-H5, O3-H4; Ea = 2.77 ± 0.03 eV; reaction energy 0.85 ± 0.03 eV

---

C1=CC1C([NH2:1])=[S:2].CC(F)(Cl)[N:4]=[CH2:3] → CC(F)(Cl)[NH:4][CH2:3][S:2]C(C1C=C1)=[NH:1] (addition): broken N1-H5; formed S2-C3, H5-N4; Ea = 0.46 ± 0.04 eV; reaction energy -0.55 ± 0.04 eV

---

NC(CCl)C(=O)[NH:1][CH2:2][O:3]C(F)(F)F → FC(F)(F)[OH:3].NC(CCl)C(=O)[N:1]=[CH2:2] (fragmentation): broken N1-H4, C2-O3; formed O3-H4; Ea = 2.20 ± 0.04 eV; reaction energy 1.13 ± 0.04 eV

N[CH:1](C(=O)NCOC(F)(F)F)[CH2:2][Cl:3] → N[C:1](C(=O)NCOC(F)(F)F)=[CH2:2].[ClH:3] (loss of hydrogen chloride): broken C1-H4, C2-Cl3; formed Cl3-H4; Ea = 2.73 ± 0.04 eV; reaction energy 0.63 ± 0.04 eV

FC(F)(F)OCN[C:2](C(CCl)[NH2:1])=[O:3] → FC(F)(F)OCN[C@@:2]1([OH:3])[C@H](CCl)[NH:1]1 (rearrangement): broken N1-H4; formed N1-C2, O3-H4; Ea = 3.00 ± 0.04 eV; reaction energy 1.72 ± 0.04 eV

O=[C:2](C(CCl)[NH2:1])[NH:3]COC(F)(F)F → FC(F)(F)OC[NH2:3].O=[C:2]1C(CCl)[NH:1]1 (fragmentation): broken N1-H4, C2-N3; formed N1-C2, N3-H4; Ea = 3.29 ± 0.04 eV; reaction energy 2.31 ± 0.04 eV

N[CH:1](CCl)[C:2](=O)[NH:3]COC(F)(F)F → N[CH2:1]CCl.O=[C:2]=[N:3]COC(F)(F)F (fragmentation): broken C1-C2, N3-H4; formed C1-H4; Ea = 4.05 ± 0.04 eV; reaction energy 1.06 ± 0.04 eV

---

C[CH:1](Cl)[N:2]=[N+:3]=[N-] → C[C:1](Cl)=[NH:2].N#[N:3] (loss of nitrogen): broken C1-H4, N2-N3; formed N2-H4; Ea = 1.53 ± 0.02 eV; reaction energy -2.49 ± 0.02 eV

[N-]=[N+:4]=[N:3][CH:2](Cl)[CH3:1] → Cl/[CH:2]=[N:3]/[CH3:1].N#[N:4] (loss of nitrogen): broken C1-C2, N3-N4; formed C1-N3; Ea = 1.58 ± 0.09 eV; reaction energy -1.91 ± 0.02 eV

C[CH:1](N=[N+]=[N-:2])[Cl:3] → C/[CH:1]=N/N=[N:2]\[Cl:3] ([1,4] shift of a group): broken C1-Cl3; formed N2-Cl3; Ea = 1.62 ± 0.02 eV; reaction energy 1.15 ± 0.02 eV

Cl[CH:2]([CH3:1])[N:3]=[N+]=[N-:4] → Cl[CH:2]=[CH2:1].[N+](=[N-:3])=[NH:4] (fragmentation): broken C1-H5, C2-N3; formed N4-H5; Ea = 2.17 ± 0.02 eV; reaction energy 0.98 ± 0.02 eV

C[CH:1](Cl)N=[N+]=[N-:2] → C/[C:1](Cl)=N/N=[NH:2] ([1,4] hydrogen shift): broken C1-H3; formed N2-H3; Ea = 2.79 ± 0.02 eV; reaction energy 0.46 ± 0.02 eV

---

CC(/C=C/O)C(=[O:1])[O:2][CH2:3][OH:4] → CC(/C=C/O)C([OH:1])=[O:2].[CH2:3]=[O:4] (loss of formaldehyde): broken O2-C3, O4-H5; formed O1-H5; Ea = 1.01 ± 0.02 eV; reaction energy 0.69 ± 0.02 eV

C[CH:1](/C=C/O)[C:2](=O)[O:3]CO → C[C:1](/C=C/O)=[C:2]=O.OC[OH:3] (fragmentation): broken C1-H4, C2-O3; formed O3-H4; Ea = 3.50 ± 0.02 eV; reaction energy 1.61 ± 0.02 eV

---

CC#C/C(=C/[SH:1])C(NC)=[O:2] → CC#C/C(C=[S:1])=C(\NC)[OH:2] ([1,5] hydrogen shift): broken S1-H3; formed O2-H3; Ea = 0.17 ± 0.03 eV; reaction energy 0.09 ± 0.03 eV

C[C:1]#C/C(=C/S)C(=O)[NH:2]C → C[CH:1]=C=C(C=[SH+])/C([O-])=[N:2]/C ([1,5] hydrogen shift): broken N2-H3; formed C1-H3; Ea = 3.22 ± 0.03 eV; reaction energy 2.55 ± 0.03 eV

CC#C/[C:1](=C/S)[C:2](=O)[NH:3]C → CC#C/[CH:1]=C/S.C[N:3]=[C:2]=O (fragmentation): broken C1-C2, N3-H4; formed C1-H4; Ea = 3.61 ± 0.03 eV; reaction energy 1.09 ± 0.03 eV